Addition, calculated (electronic energies, gas phase; relative to the pair in contact; closed-shell steps only; machine-learned potential)

barrier, reaction energy in kcal/mol
CS(=O)(=O)OCCC(F)(F)F.[Cl-] → CS([O-])(OCl)OCCC(F)(F)F: 83 ± 1, +81 ± 1
C=[N+]([O-])[O-].CC/C=C/C=O → C=[N+]([O-])OC(/C=C\[O-])CC: 9 ± 1, +5 ± 1
CCOS(C)(=O)=O.[NH2-] → CCOS(C)(N)(=O)[O-]: 12 ± 1, -2 ± 1
CC(C#N)OS(C)(=O)=O.[CH2-]C#N → CC(OS(C)(=O)=O)C(=[N-])CC#N: 9 ± 1, -1 ± 1
C=[N+]([O-])[O-].C=[N+]=[N-] → C=[N+]=NCN([O-])[O-]: 16 ± 1, -10 ± 1
CCOS(C)(=O)=O.[C-]#N → CCOS(C)(=O)([O-])C#N: 35 ± 1, +31 ± 1
CCOS(C)(=O)=O.[CH2-]C#N → CCOS(C)(=O)([O-])CC#N: 12 ± 1, +6 ± 1
CC(C#N)OS(C)(=O)=O.[CH2-]C#N → CC(C#N)OS(C)([O-])OCC#N: 43 ± 2, +1 ± 1
C#CC(C)OS(C)(=O)=O.[C-]#N → [CH-]=C(C#N)C(C)OS(C)(=O)=O: 16 ± 1, -13 ± 1
CC#[O+].CS(=O)(=O)OCCB(O)O → C=S(O)(OC(C)=O)=[O+]CCB(O)O: 73 ± 1, +41 ± 1